Computed reactions, easiest found (gas phase, no zero-point energy; relative to separate molecules)

Reactions of C=CC(=O)CC=O.O=[O+][O-]
→ O=CCC(=O)C1COOO1: energy change -54 ± 1 kcal/mol   barrier 4 ± 1 kcal/mol  ([3+2] cycloaddition)
→ C=CC(=O)CC(=O)OOO: energy change -64 ± 1 kcal/mol   barrier 18 ± 2 kcal/mol  (addition)